Isomers by computed energy, kJ/mol (gas phase, no zero-point energy; best shapes found)

| isomer | energy |
|---|---|
| CC12CCCN(C1)SS2 | 0 |
| C[C@H]1C[C@@]2(C)CN1SS2 | 18 ± 3 |
| C[C@H]1C[C@]2(C)CN1SS2 | 21 ± 3 |
| C=CCC1(C)CNSS1 | 67 ± 3 |
| C=CCC(C)(S)CN=S | 208 ± 9 |